Computed reactions and their energies (gas phase, no zero-point energy; reactants and products apart; closed-shell steps only; from a machine-learned potential)

Reactions of ONC(S)CS.S=CC1CNO1
1. ON[C@@H](S)CS[C@@H](S)[C@@H]1CNO1; reaction energy -22.3 ± 0.8 kcal/mol

Reactions of C=C1CN=CCC(C)N1C
1. C=CC/C=N\C/C(C)=N/C; reaction energy 11.3 ± 0.7 kcal/mol
2. C/C=C/C=N\C/C(C)=N/C; reaction energy 4.9 ± 0.7 kcal/mol
3. C[C@@H]1C[C@H]2C[C@H](C=N2)N1C; reaction energy -10.4 ± 0.7 kcal/mol

Reactions of C1=CCC[C@@H]2O[C@@H]2N=1
1. N#C[C@@H]1CC[C@@H]1C=O; reaction energy -42.4 ± 0.6 kcal/mol
2. N#C[C@H]1CC[C@@H]2O[C@@H]21; reaction energy -45.1 ± 0.6 kcal/mol
3. C1=NC2=CCCC2O1; reaction energy -47.3 ± 0.6 kcal/mol
4. O=C1CCC=C=NC1; reaction energy -21.8 ± 0.6 kcal/mol
5. O=CC1CCC=C=N1; reaction energy -5.9 ± 0.6 kcal/mol
6. OC1C=NC#CCC1; reaction energy 10.6 ± 0.6 kcal/mol
7. OC1C=CCC=C=N1; reaction energy -11.8 ± 0.6 kcal/mol
8. O=C1CCCC=C=N1; reaction energy -31.9 ± 0.6 kcal/mol

Reactions of C/C=N\C#CC(=S)C#CF
1. C=CN=C=CC(=S)C#CF; reaction energy -12.0 ± 0.7 kcal/mol

Reactions of CCC1SCN=C1C
1. C=C.CC1=CSCN1; reaction energy 37.4 ± 0.6 kcal/mol
2. C=NC(C)C(=S)CC; reaction energy 24.4 ± 0.6 kcal/mol
3. C=N/C(C)=C(\S)CC; reaction energy 25.8 ± 0.6 kcal/mol
4. C=C1NCSC1CC; reaction energy 12.0 ± 0.6 kcal/mol
5. CCC1SC=[NH+][C-]1C; reaction energy 40.2 ± 0.6 kcal/mol
6. C=NC(C)(C=S)CC; reaction energy 29.2 ± 0.6 kcal/mol
7. C/C=C/C(C)=N\CS; reaction energy 23.5 ± 0.6 kcal/mol

Reactions of CC(N)(Br)C(=S)S
1. Br.CC(=N)C(=S)S; reaction energy 13.0 ± 0.5 kcal/mol
2. CC1(Br)SC1=S.N; reaction energy 22.6 ± 0.5 kcal/mol

Reactions of CC1=C(O)CCC1
1. C=C1CCCC1=O.[H][H]; reaction energy 25.4 ± 0.3 kcal/mol
2. CC1CCCC1=O; reaction energy -10.3 ± 0.3 kcal/mol
3. CCCC(C)=C=O; reaction energy 12.7 ± 0.3 kcal/mol
4. CC1=CCCC1=O.[H][H]; reaction energy 17.6 ± 0.3 kcal/mol

Reactions of Br[C@@]12N[C@@H]1OCCP2
1. N=C1PCCOC1Br; reaction energy -17.6 ± 0.6 kcal/mol
2. [NH-]C1=COCC[PH+]1Br; reaction energy 20.4 ± 2.1 kcal/mol
3. NC1OCCP=C1Br; reaction energy -15.4 ± 0.6 kcal/mol
4. OCCPC1(Br)C=N1; reaction energy 21.8 ± 0.6 kcal/mol
5. Br[C@@H]1[C@@H]2NP1CCO2; reaction energy -18.9 ± 0.6 kcal/mol
6. N=C/C(Br)=P\CCO; reaction energy -0.6 ± 0.6 kcal/mol
7. C=CP[C@]1(Br)N[C@@H]1O; reaction energy 11.7 ± 0.6 kcal/mol